Lowest calculated barriers found (gas phase, electronic energies; products apart; closed-shell steps only)

From CC(=O)[Si]1(CCO)[SiH2]CS1
- C[C@@]1(O)OCC[Si@]12[SiH2]CS2: ΔE -2.0 ± 0.7 kcal/mol; barrier 40.5 ± 0.7 kcal/mol
- CC(=O)[SiH]1CCO[SiH2]CS1: ΔE -30.6 ± 0.7 kcal/mol; barrier 42.0 ± 0.7 kcal/mol
- C[C@@]1(O)OCC[Si@@]12[SiH2]CS2: ΔE -0.8 ± 0.7 kcal/mol; barrier 42.1 ± 0.7 kcal/mol
- C[C@@H]1O[Si@H]2CS[Si@@]12CCO: ΔE -13.2 ± 0.7 kcal/mol; barrier 63.9 ± 0.7 kcal/mol
- C=C[Si]1(C(C)=O)[SiH2]CS1.O: ΔE 15.6 ± 0.7 kcal/mol; barrier 66.8 ± 0.7 kcal/mol
- C.O=C1OCC[Si]12[SiH2]CS2: ΔE 0.5 ± 0.7 kcal/mol; barrier 71.3 ± 0.7 kcal/mol
- C=O.CC(=O)[Si]1(C)[SiH2]CS1: ΔE 19.8 ± 0.7 kcal/mol; barrier 92.7 ± 0.7 kcal/mol

From C=NC(C)NCC
- C/C=N\CC.C=N: ΔE 18.8 ± 0.5 kcal/mol; barrier 62.9 ± 0.5 kcal/mol
- C=CNCC.C=N: ΔE 19.6 ± 0.5 kcal/mol; barrier 67.5 ± 0.5 kcal/mol
- C=CN=C.CCN: ΔE 20.2 ± 0.5 kcal/mol; barrier 70.5 ± 0.5 kcal/mol
- C=C.C=NC(C)N: ΔE 19.0 ± 0.5 kcal/mol; barrier 71.8 ± 0.5 kcal/mol
- C/C=N/CC.C=N: ΔE 15.2 ± 0.5 kcal/mol; barrier 75.4 ± 2.1 kcal/mol
- CC1NCCCN1: ΔE -17.2 ± 0.5 kcal/mol; barrier 97.4 ± 0.5 kcal/mol